Computed reactions, easiest found (electronic energies, gas phase; products apart; machine-learned potential)

# COC(=O)N1CC1CCl

| product | barrier (kcal/mol) | reaction energy (kcal/mol) |
|---|---|---|
| CO/C(O)=N/C/C=C/Cl | 43 ± 1 | 5 ± 1 |
| COC1=NC(CCl)CO1 | 52 ± 1 | -9 ± 1 |
| CO/C(O)=N\C/C=C\Cl | 56 ± 1 | 5 ± 1 |
| C=C(CCl)/N=C(\O)OC | 61 ± 2 | -3 ± 1 |
| COC(CCl)CN=C=O | 61 ± 1 | -8 ± 1 |
| COC(=O)NC/C=C\Cl | 65 ± 1 | -16 ± 1 |
| CO[C@@]1(O)N2C[C@@]21CCl | 75 ± 1 | 39 ± 1 |

---

# [SiH3]N1CC1

| product | barrier (kcal/mol) | reaction energy (kcal/mol) |
|---|---|---|
| C=[N+]([CH2-])[SiH3] | 46 ± 1 | 24 ± 1 |
| C/C=N\[SiH3] | 61 ± 2 | -15 ± 1 |
| [SiH3][NH+]1[CH-]C1 | 66 ± 1 | 53 ± 1 |
| C1=NC1.[SiH4] | 84 ± 1 | 48 ± 1 |
| C1C2[SiH2]N12.[H][H] | 89 ± 1 | 48 ± 1 |